[R]C(C)([OH2+])C(C)(C)O (dissociation): computed barriers for 5 substituents R (gas phase, no zero-point energy; products in contact; lowest routes found; from a machine-learned potential, ±0.4 kcal/mol)

R = cyclopropyl: CC(C)(O)C(C)([OH2+])C1CC1 → C[C+](C1CC1)C(C)(C)O.O

barrier, reaction energy (kcal/mol)
hydroxy: 2.2, -7.4
mercapto: 2.4, -4.1
cyclopropyl: 5.8, 2.8
methylthio: 8.1, -0.7
isopropenyl: 18.4, 15.2